Computed reactions, easiest found (electronic energies, gas phase; products apart, ions in contact; closed-shell steps only; from a machine-learned potential)

reaction, barrier, reaction energy (kcal/mol)
C=N[C@@H](F)O[C@H](C)C#N -> C/N=C/F.CC(=O)C#N | 45.8 ± 0.6 | 7.6 ± 0.6
C=N[C@@H](F)O[C@H](C)C#N -> C/N=C\F.CC(=O)C#N | 46.8 ± 0.6 | 6.8 ± 0.6
C=N[C@@H](F)O[C@H](C)C#N -> CC1=C=NCNC(F)O1 | 52.5 ± 0.6 | 29.6 ± 0.7
C=N[C@@H](F)O[C@H](C)C#N -> C=NC(=O)F.CC=C=N | 61.9 ± 0.6 | 18.9 ± 0.6
C=N[C@@H](F)O[C@H](C)C#N -> C=CC#N.C=NC(O)F | 71.2 ± 0.6 | 11.7 ± 0.6
C=N[C@@H](F)O[C@H](C)C#N -> C=NC=O.CC(F)C#N | 79.3 ± 0.7 | 10.7 ± 0.6
C=C(Cl)C(N)CC -> C/C(Cl)=C/N.C=C | 56.4 ± 0.5 | 20.4 ± 0.5
C=C(Cl)C(N)CC -> C#CC(N)CC.Cl | 69.0 ± 0.5 | 32.1 ± 0.5
C=C(Cl)C(N)CC -> C=C(Cl)/C=C\C.N | 77.7 ± 0.5 | 15.6 ± 0.5
C=C(Cl)C(N)CC -> CC[C@@H]1N[C@]1(C)Cl | 79.5 ± 0.5 | 8.0 ± 0.5
C=C(Cl)C(N)CC -> C=C(Cl)C=N.CC | 106.0 ± 0.5 | 17.7 ± 0.5
NC1C(=O)C(=S)C=CN1O -> NC1N=CC=C(SO)C1=O | 68.1 ± 0.8 | -21.8 ± 0.7
NC1C(=O)C(=S)C=CN1O -> NC1C(=O)C(=S)C=C[NH+]1[O-] | 70.2 ± 0.7 | 29.4 ± 0.7
NC1C(=O)C(=S)C=CN1O -> O=C1C2=CCN(O)C1NS2 | 84.7 ± 0.7 | 47.6 ± 0.7
CON1O[C@@H]2CN[C@@H]21 -> CO/N=C/NCC=O | 24.1 ± 2.1 | -62.6 ± 0.6
CON1O[C@@H]2CN[C@@H]21 -> CO/N=C\NCC=O | 45.3 ± 2.1 | -61.6 ± 0.6
CON1O[C@@H]2CN[C@@H]21 -> C1=CNC1.CON=O | 49.4 ± 2.1 | -0.4 ± 0.6
CON1O[C@@H]2CN[C@@H]21 -> CONOC1C=NC1 | 55.3 ± 0.6 | -0.9 ± 0.6
CON1O[C@@H]2CN[C@@H]21 -> CO/N=C1/NCC1O | 106.8 ± 0.6 | -49.6 ± 0.6
O=NC(=S)C#CO -> O=NC(O)=C=C=S | 19.0 ± 2.1 | -19.6 ± 2.1
O=NC(=S)C#CO -> O=C=C=C1SN1O | 35.9 ± 0.5 | -9.0 ± 0.5
O=NC(=S)C#CO -> O=NC1=C=C(O)S1 | 52.1 ± 2.1 | 38.7 ± 2.1
C[SH+]C(C)(C)C -> C.C[S+]=C(C)C | 56.4 ± 0.4 | 10.0 ± 0.4
C[SH+]C(C)(C)C -> C=[S+]C(C)(C)C.[H][H] | 68.8 ± 0.4 | 39.8 ± 0.4
C[SH+]C(C)(C)C -> CC/C(C)=[S+]/C.[H][H] | 74.9 ± 0.4 | 25.8 ± 0.4